Isomers by computed energy, kcal/mol (gas phase, electronic energies; best shapes found)

CC(C=O)C(N)N  0
CC(CO)=C(N)N  5 ± 1
C=C(CO)C(N)N  12 ± 1
CC1(C(N)N)CO1  19 ± 1
C[C@]1(C[O-])[NH2+][C@@H]1N  72 ± 1

O=C1OCC1c1ccc(Cl)cc1  0
O=C=C(CO)c1ccc(Cl)cc1  15 ± 1
OC1=C(c2ccc(Cl)cc2)CO1  26 ± 1

CCC1(C)C=NCNC1  0
CCC1(C=N)CCNC1  2 ± 1
C=NCC(C)(C=N)CC  13 ± 1
C=NCN/C=C(/C)CC  19 ± 1

C=C=C=CC(C)=C=O  0
C#CC(=C)OC#CC  36 ± 1
C#C[C@]12C[C@@]1(C)[C]O2  71 ± 1

NS[BH2-]C=[NH2+]  0
N=C[BH2-][SH+]N  12 ± 1
N=[S+][BH2-]CN  37 ± 1

C=C(CO)C1=NCCC1  0
C/C(CO)=C1/CCC=N1  3 ± 1
CC1(C2=NCCC2)CO1  12 ± 1
C=C1COC12CCCN2  20 ± 1
OCC1=C2CCCN2C1  34 ± 1
C=CCN=C=C(C)CO  35 ± 1

CCC(Br)C(=O)C(C)=O  0
C=C(O)C(=O)C(Br)CC  5 ± 1
CC/C(Br)=C(\O)C(C)=O  5 ± 1
CC/C(Br)=C1\OC1(C)O  35 ± 1

O=C1OCCC1CO  0
O=C1OCC1CCO  17 ± 1
O[C@]12OCC[C@H]1CO2  23 ± 1
O=C=C(CO)CCO  33 ± 1
OCCC1=C(O)OC1  50 ± 1

N[Si]1(CF)NC(=S)CO1  0
N[Si]1(F)CC(=S)CON1  26 ± 1
N[Si]1(CF)NOC=C1S  83 ± 1
N[Si]1(CF)NOCC1=S  93 ± 1
NO/C=C1/S[Si]1(N)CF  107 ± 1
C=C([S-])[Si](N)(CF)[NH+]=O  122 ± 2
N[Si@]1(CF)N2OC[C@]21S  132 ± 1

N=CC(O)c1ccco1  0
N=CC1OCC=CC1=O  7 ± 1
N=CC(=O)C1C=CCO1  13 ± 1
N=CCOc1ccco1  13 ± 1
N=CC1(C=O)C=CCO1  14 ± 1
C1=N[C@H]2CCO[C@]23O[C@H]13  21 ± 1
N=C[C@H]1O[C@@]12C=CCO2  26 ± 1
N=CC(O)C1=C=CCO1  65 ± 1